Computed reactions and their energies (electronic energies, gas phase; relative to separate molecules; ±0.6 kcal/mol)

Reactant: C#CC/C=C\O.CS
Product: C#CCCC(O)SC
Reaction energy: -22.8 kcal/mol

Reactant: C#CC/C=C\O.CS
Product: C=C(C/C=C\O)SC
Reaction energy: -36.5 kcal/mol